Isomers by computed energy, kcal/mol (electronic energies, gas phase; best shapes found)

CC(C)C1CN(C)C1=O  0
C=NCC(C=O)C(C)C  19 ± 1
CC(C)C1=C(O)N(C)C1  35 ± 1

---

CC(C)[C@@H]1S[C@@]1(C)CO  0
CC(C)=CC(C)(S)CO  5 ± 1
CC(C)[C@@H]1OC[C@]1(C)S  13 ± 1

---

C=C=C(C(C)=O)C(C)F  0
C=C[C@@]1(C(C)=O)C[C@H]1F  2 ± 1
C#C/C(=C(/C)O)C(C)F  8 ± 1
C=C=C(C(=C)O)C(C)F  13 ± 1

---

C[SiH]1CCCCC1=C=O  0
O=C1C[SiH2][C@@H]2CCC[C@@H]12  7 ± 1
OC1=C2CCCC2[SiH2]C1  11 ± 1
C[SiH2]C1CCCC1=C=O  21 ± 1
C[Si@@H]1[C@H]2CCC[C@]21C=O  22 ± 1
C[SiH-][C@@H]1CCC[C@H]1C#[O+]  68 ± 2

---

C=NC1(S)NC(OC)=NO1  0
COC1(N=O)CN=C(S)N1  7 ± 1
COC(N)(CN=C=S)N=O  8 ± 1
COC1([NH+]=O)CN=C(S)[N-]1  30 ± 1
COC1([N-]O)C=NC(S)=[NH+]1  45 ± 2

---

NC(N)=C/C=C/[SiH3]  0
NC(N)=C/C=C\[SiH3]  1 ± 1
NC1(N)C=CC1[SiH3]  21 ± 1
NC1([NH3+])C=C[C-]1[SiH3]  73 ± 1